Easiest reactions found, calculated (electronic energies, gas phase; products apart, ions in contact; from a machine-learned potential)

N#CCC[NH2+]CN
→ N#CCCNC[NH3+]: reaction energy -5.7 ± 0.5 kcal/mol, activation energy 25.9 ± 0.5 kcal/mol
→ N=C1CC[NH2+]CN1: reaction energy -3.1 ± 0.5 kcal/mol, activation energy 68.2 ± 0.5 kcal/mol
→ N=C1CC[NH2+]C1N: reaction energy -4.4 ± 0.5 kcal/mol, activation energy 93.7 ± 0.5 kcal/mol
→ C=[NH+]CN.CC#N: reaction energy +4.5 ± 0.5 kcal/mol, activation energy 96.3 ± 0.5 kcal/mol
C=CCC1(C)C/C1=N/C
→ C=CCC(C)C(=C)N=C: reaction energy -16.8 ± 0.6 kcal/mol, activation energy 52.3 ± 2.1 kcal/mol
CCC(/C=C\S)=C\O
→ CC/C(=C/C=S)CO: reaction energy +1.2 ± 0.6 kcal/mol, activation energy 25.6 ± 0.6 kcal/mol
→ CC[C@@H]1[C@H](O)[C@H]1C=S: reaction energy +8.9 ± 0.6 kcal/mol, activation energy 39.1 ± 0.6 kcal/mol
→ CC/C(=C\C=S)CO: reaction energy +0.7 ± 0.6 kcal/mol, activation energy 47.9 ± 0.6 kcal/mol
→ CCC(C=O)/C=C\S: reaction energy -4.8 ± 0.6 kcal/mol, activation energy 65.8 ± 0.6 kcal/mol
→ C.C=C(C=O)/C=C\S: reaction energy +10.4 ± 0.6 kcal/mol, activation energy 67.2 ± 0.6 kcal/mol
OC1=C[C@@H]2O[C@H]12
→ O=C1C=CC1O: reaction energy -41.1 ± 0.2 kcal/mol, activation energy 11.2 ± 0.3 kcal/mol
→ Oc1ccoc1: reaction energy -58.9 ± 0.3 kcal/mol, activation energy 36.1 ± 2.1 kcal/mol
→ O=C=CC1CO1: reaction energy -30.3 ± 0.2 kcal/mol, activation energy 67.4 ± 0.2 kcal/mol
CCC1=C(C)N(O)CC1
→ CCC1=CCN=C1C.O: reaction energy -30.7 ± 0.6 kcal/mol, activation energy 41.7 ± 0.7 kcal/mol
→ CCC1=C(C)N=CC1.O: reaction energy -27.0 ± 0.6 kcal/mol, activation energy 46.8 ± 0.6 kcal/mol
→ CCC(CC)=C(C)N=O: reaction energy +14.6 ± 0.6 kcal/mol, activation energy 105.2 ± 0.7 kcal/mol
C=Nc1nocc(CS)ss1
→ C=NC(=S)N1OC1C(=S)CS: reaction energy +15.8 ± 0.8 kcal/mol, activation energy 32.5 ± 0.8 kcal/mol
→ SC[C@@]12CN=C(SS1)N1O[C@H]12: reaction energy +30.8 ± 0.8 kcal/mol, activation energy 50.4 ± 0.9 kcal/mol
→ C=NC1=NOCC2(CS2)SS1: reaction energy -4.9 ± 0.8 kcal/mol, activation energy 52.7 ± 2.1 kcal/mol
NC1=C2CC2CON1
→ C=O.N=C(N)C1=CC1: reaction energy -9.9 ± 0.6 kcal/mol, activation energy 26.2 ± 0.6 kcal/mol
F[C@@H]1[C@@H]2O[C]N12
→ [C-]#[N+]C(F)C=O: reaction energy -71.8 ± 0.4 kcal/mol, activation energy 10.6 ± 0.4 kcal/mol
→ FC1C=N1.[C-]#[O+]: reaction energy -62.0 ± 0.4 kcal/mol, activation energy 25.5 ± 0.4 kcal/mol
→ F/C=[N+]1/[C]O[CH-]1: reaction energy +23.6 ± 0.5 kcal/mol, activation energy 44.0 ± 2.0 kcal/mol